Calculated reaction path (gas phase, no zero-point energy; from a machine-learned potential, ±6 kJ/mol)

CC(C)C(Cl)C(=O)O → CC(C)=CC(=O)O.Cl (loss of hydrogen chloride)

Reactant (Å):
C -1.660 1.116 -0.323
C -0.592 0.257 0.338
C 0.453 1.139 1.020
C 0.102 -0.638 -0.676
Cl -1.051 -1.726 -1.517
C 1.120 -1.562 -0.038
O 1.009 -2.070 1.042
O 2.177 -1.756 -0.847
H -2.432 0.510 -0.790
H -2.132 1.760 0.417
H -1.218 1.757 -1.088
H -1.051 -0.393 1.084
H -0.032 1.788 1.747
H 0.955 1.775 0.290
H 1.202 0.551 1.547
H 0.582 -0.052 -1.457
H 2.759 -2.381 -0.395

Transition state (Å), 257 kJ/mol above it:
C -1.245 1.576 -0.451
C -0.355 0.524 0.170
C 0.211 0.839 1.534
C 0.186 -0.446 -0.683
Cl -1.397 -2.331 -0.257
C 1.315 -1.377 -0.355
O 1.831 -1.507 0.722
O 1.734 -1.980 -1.476
H -1.689 1.230 -1.382
H -2.045 1.847 0.234
H -0.662 2.475 -0.654
H -1.039 -0.512 0.264
H -0.571 1.274 2.152
H 1.010 1.574 1.438
H 0.614 -0.041 2.023
H -0.160 -0.500 -1.704
H 2.454 -2.570 -1.222

Product (Å), at +34 kJ/mol:
C -1.154 1.530 -0.500
C -0.084 0.622 0.025
C 0.279 0.839 1.459
C 0.455 -0.305 -0.788
Cl -2.653 -1.721 0.686
C 1.523 -1.260 -0.433
O 2.056 -1.421 0.637
O 1.863 -1.993 -1.517
H -1.360 1.356 -1.553
H -2.074 1.386 0.068
H -0.856 2.571 -0.365
H -1.534 -1.317 0.203
H -0.620 0.759 2.072
H 0.652 1.858 1.579
H 1.023 0.137 1.814
H 0.119 -0.368 -1.814
H 2.556 -2.598 -1.220

Bond lengths, start to saddle to product (Å; atoms in order): C2–H12 1.09, 1.25, 2.43; C4–Cl5 1.79, 2.50, 3.72; Cl5–H12 2.92, 1.93, 1.28


CCCO/C(F)=N/C(=O)N=O → C=CC.O=NC(=O)NC(=O)F (loss of propene)

Reactant (Å):
C -2.156 -0.393 1.592
C -0.942 -0.778 0.758
C -1.126 -0.330 -0.674
O -0.014 -0.753 -1.503
C 1.062 -0.021 -1.438
F 2.008 -0.565 -2.183
N 1.195 1.075 -0.832
C 2.421 1.685 -0.710
O 2.765 2.741 -1.145
N 3.433 0.961 0.202
O 3.114 -0.174 0.432
H -2.309 0.686 1.587
H -3.062 -0.862 1.209
H -2.028 -0.707 2.625
H -0.796 -1.859 0.774
H -0.043 -0.317 1.164
H -1.220 0.752 -0.747
H -1.986 -0.808 -1.134

Transition state (Å), 175 kJ/mol above it:
C -1.624 0.091 1.464
C -0.964 -0.756 0.390
C -1.494 -0.734 -0.910
O -0.280 0.282 -2.159
C 0.867 0.447 -1.740
F 1.860 0.277 -2.608
N 1.154 0.689 -0.477
C 2.428 0.902 -0.022
O 3.401 1.328 -0.577
N 2.574 0.630 1.464
O 1.888 -0.291 1.829
H -1.850 1.085 1.079
H -2.550 -0.359 1.817
H -0.958 0.206 2.317
H -0.583 -1.723 0.705
H 0.079 -0.143 0.158
H -2.262 -0.028 -1.181
H -1.371 -1.575 -1.575

Product (Å), at -23 kJ/mol:
C -1.815 -0.049 1.919
C -1.409 -1.042 0.879
C -1.636 -0.903 -0.428
O 0.022 0.382 -2.835
C 1.061 0.662 -2.340
F 2.067 1.181 -3.021
N 1.374 0.494 -1.006
C 2.563 0.787 -0.383
O 3.566 1.250 -0.828
N 2.553 0.451 1.108
O 1.491 0.039 1.490
H -2.270 0.831 1.465
H -2.537 -0.490 2.608
H -0.960 0.268 2.516
H -0.909 -1.938 1.232
H 0.631 0.096 -0.439
H -2.137 -0.029 -0.823
H -1.338 -1.660 -1.140

Bond lengths, start to saddle to product (Å; atoms in order): C2–H16 1.09, 1.23, 2.68; C3–O4 1.45, 2.02, 3.19; N7–H16 2.73, 1.50, 1.02